Lowest calculated barriers found (gas phase, electronic energies; reactants and products apart; from a machine-learned potential)

**C=C1[C@H](C)CSC[C@]1(F)Br**
* C=C1[C@H](C)CS[C@]1(F)CBr, Ea = 45.8 ± 0.7 kcal/mol, energy change +0.6 ± 0.7 kcal/mol
* C=C1C(Br)=CSCC1C.F, Ea = 65.3 ± 0.7 kcal/mol, energy change +6.4 ± 0.7 kcal/mol
* C=C(C(C)C)C(F)(Br)C=S, Ea = 80.8 ± 2.1 kcal/mol, energy change +22.3 ± 0.7 kcal/mol

* * *

**C=CC(=C)C=C.Clc1conc1Br**
* C=CC1=CC[C@H]2ON=C(Br)[C@@]2(Cl)C1, Ea = 24.6 ± 0.9 kcal/mol, energy change -35.3 ± 0.9 kcal/mol
* C=CC1(C=C)CN2OC1C(Cl)=C2Br, Ea = 33.7 ± 0.9 kcal/mol, energy change +6.1 ± 0.9 kcal/mol
* C=CC(=C)/C=C\N1OCC(Cl)=C1Br, Ea = 74.9 ± 0.9 kcal/mol, energy change +12.6 ± 0.9 kcal/mol